Calculated reaction energies (gas phase, no zero-point energy; reactants and products apart; closed-shell steps only)

CC(N)C(C)(C)CS

| product | reaction energy (kcal/mol) | kind |
|---|---|---|
| C=CC(C)(C)CS.N | 15 ± 1 | loss of ammonia |
| C=S.CC(C)C(C)N | 27 ± 1 |  |
| CC(N)C(C)(C)C=S.[H][H] | 33 ± 1 | loss of hydrogen |
| CC(NS)C(C)(C)C | 9 ± 1 |  |
| CC(C)CS.CC=N | 17 ± 1 |  |
| C=CN.CC(C)CS | 20 ± 1 |  |

CC(=O)C(C)CNN=N

| product | reaction energy (kcal/mol) | kind |
|---|---|---|
| CC(=O)C(C)CN.N#N | -57 ± 1 | loss of nitrogen |
| CC(=O)C(C)CN=[N+]=[N-].[H][H] | 25 ± 1 | loss of hydrogen |
| C/C(O)=C(\C)CNN=N | 9 ± 1 |  |
| CC(=O)C(C)C.[N-]=[N+]=N | 6 ± 1 |  |
| C=NN=N.CCC(C)=O | 27 ± 1 |  |

CC1=C(C(F)N=O)S1

| product | reaction energy (kcal/mol) | kind |
|---|---|---|
| CC(=C=CF)SN=O | -16 ± 1 |  |
| C=C1S[C@]12[C@H](F)N2O | -5 ± 1 |  |
| CC(=C=S)C(F)N=O | -27 ± 1 |  |
| CC(S)=C=C(F)N=O | -14 ± 1 |  |
| C=C=C(S)C(F)N=O | -11 ± 1 |  |
| C=C1S/C1=C/N=O.F | -7 ± 1 | loss of hydrogen fluoride |

C=COC(=C)C=C

| product | reaction energy (kcal/mol) | kind |
|---|---|---|
| C=COC1=CCC1 | 9 ± 1 | ring closure (ring of 4) |
| C=C=CCCC=O | -1 ± 1 | [3,3] sigmatropic shift |
| C=C[C-]1CCC=[O+]1 | 24 ± 2 | ring closure (ring of 5) |
| C#CC=C.CC=O | 22 ± 1 | loss of acetaldehyde |

C/C(O)=C/Cl.NN1BCS1

| product | reaction energy (kcal/mol) | kind |
|---|---|---|
| CC(=O)C(Cl)[BH-]1CS[NH+]1N | -23 ± 1 | addition |
| CSN(N)BO/C(C)=C\Cl | -44 ± 1 |  |
| C=C(C)O.NN1SCB1Cl | -32 ± 1 |  |

CC1=C(/N=C/NN)SCS1

| product | reaction energy (kcal/mol) | kind |
|---|---|---|
| CC1=C(N/C=N/N)SCS1 | 5 ± 1 | [1,3] hydrogen shift |
| CC1SC=[S+][C-]1/N=C/NN | 37 ± 2 | hydrogen shift |